Calculated start, saddle point and product (gas phase, electronic energies; from a machine-learned potential, ±0.5 kcal/mol)

C=C(CC)CPF → CCC1(C)CP1F

Start (Å)
C 0.41 -0.59 -1.42
C 0.20 -0.32 -0.12
C -1.16 -0.19 0.50
C -2.34 -0.34 -0.44
C 1.36 -0.06 0.80
P 1.72 1.73 0.65
F 3.01 1.86 1.60
H -0.41 -0.74 -2.11
H 1.41 -0.67 -1.81
H -1.21 0.78 1.01
H -1.23 -0.94 1.30
H -3.27 -0.23 0.10
H -2.34 -1.32 -0.92
H -2.31 0.42 -1.23
H 1.08 -0.27 1.84
H 2.24 -0.66 0.55
H 2.41 1.61 -0.58

Saddle point (Å), 42.6 kcal/mol above the start
C 0.65 -0.50 -1.29
C 0.27 -0.42 0.07
C -1.13 -0.41 0.61
C -2.16 0.18 -0.34
C 1.48 -0.25 0.90
P 1.38 1.43 0.13
F 2.24 2.33 1.18
H -0.09 -0.40 -2.07
H 1.50 -1.14 -1.53
H -1.13 0.13 1.55
H -1.41 -1.44 0.85
H -3.14 0.19 0.13
H -2.24 -0.40 -1.26
H -1.89 1.21 -0.60
H 1.31 -0.16 1.97
H 2.34 -0.89 0.67
H 1.59 0.62 -1.26

Product (Å), -5.9 kcal/mol from the start
C 0.58 -0.68 -1.46
C 0.50 -0.08 -0.07
C -0.83 -0.24 0.65
C -1.99 0.44 -0.06
C 1.75 -0.20 0.75
P 1.43 1.50 0.11
F 0.72 2.15 1.40
H -0.19 -0.28 -2.11
H 0.46 -1.76 -1.41
H -0.73 0.16 1.66
H -1.03 -1.31 0.75
H -2.91 0.33 0.51
H -2.16 0.02 -1.05
H -1.80 1.51 -0.18
H 1.64 -0.28 1.82
H 2.60 -0.73 0.33
H 1.54 -0.47 -1.92

Bond lengths, start to saddle to product (Å; atoms in order): P6-H17 1.41, 1.62, 2.83; C1-H17 3.09, 1.47, 1.09; C2-P6 2.67, 2.16, 1.85